Easiest reactions found, calculated (gas phase, no zero-point energy; products apart; closed-shell steps only; ±0.03 eV)

product, barrier, reaction energy (eV)

From CCC1=C(O)CC=C(O)C1
CCC1CC(O)=CCC1=O	2.82	-0.30
C/C=C(/O)CC(=C=O)CC	4.05	0.81

From CC(C)[C@](C)(O)[C@@H](C)Cl
C=CC(C)(O)C(C)C.Cl	2.30	0.96
C/C(Cl)=C(\C)C(C)C.O	3.29	0.64
CC(C)=C(C)C(C)Cl.O	3.38	0.63
C.CC(C)C(=O)C(C)Cl	3.75	0.42
CC(=O)C(C)C.CCCl	3.90	0.50